Easiest reactions found, calculated (electronic energies, gas phase; products apart; closed-shell steps only; ±0.8 kcal/mol)

reactant: O=CC(CCCO)C(=O)O
product: O/C=C\CCCO.O=C=O
reaction energy: 1 kcal/mol
barrier: 31 kcal/mol

reactant: O=CC(CCCO)C(=O)O
product: O=C(O)/C(=C/O)CCCO
reaction energy: -4 kcal/mol
barrier: 65 kcal/mol

reactant: O=CC(CCCO)C(=O)O
product: C=CCC(C=O)C(=O)O.O
reaction energy: 12 kcal/mol
barrier: 70 kcal/mol

---

reactant: COC(CC(F)(F)F)C(=O)O
product: C=O.OC(O)=CCC(F)(F)F
reaction energy: 31 kcal/mol
barrier: 72 kcal/mol

reactant: COC(CC(F)(F)F)C(=O)O
product: COC1CC(F)(F)OC1=O.F
reaction energy: 9 kcal/mol
barrier: 75 kcal/mol

reactant: COC(CC(F)(F)F)C(=O)O
product: COC(CC(F)(F)F)=C(O)O
reaction energy: 22 kcal/mol
barrier: 75 kcal/mol

reactant: COC(CC(F)(F)F)C(=O)O
product: COCCC(F)(F)F.O=C=O
reaction energy: -7 kcal/mol
barrier: 78 kcal/mol

reactant: COC(CC(F)(F)F)C(=O)O
product: CO[C@@H]1[C@H](C(F)(F)F)C1(O)O
reaction energy: 40 kcal/mol
barrier: 80 kcal/mol

reactant: COC(CC(F)(F)F)C(=O)O
product: COC(=C=O)CC(F)(F)F.O
reaction energy: 45 kcal/mol
barrier: 83 kcal/mol

reactant: COC(CC(F)(F)F)C(=O)O
product: OC1(O)COC1CC(F)(F)F
reaction energy: 21 kcal/mol
barrier: 90 kcal/mol

---

reactant: O=C(O)C(CB(O)O)OC(F)(F)F
product: OB1CC(OC(F)(F)F)C(O)(O)O1
reaction energy: 8 kcal/mol
barrier: 49 kcal/mol

reactant: O=C(O)C(CB(O)O)OC(F)(F)F
product: O.O=C1OB(O)CC1OC(F)(F)F
reaction energy: 14 kcal/mol
barrier: 57 kcal/mol

reactant: O=C(O)C(CB(O)O)OC(F)(F)F
product: O=C(O)/C=C/B(O)O.OC(F)(F)F
reaction energy: 12 kcal/mol
barrier: 62 kcal/mol

reactant: O=C(O)C(CB(O)O)OC(F)(F)F
product: O=C(O)/C=C\B(O)O.OC(F)(F)F
reaction energy: 11 kcal/mol
barrier: 63 kcal/mol

reactant: O=C(O)C(CB(O)O)OC(F)(F)F
product: CC(OC(F)(F)F)C(=O)OB(O)O
reaction energy: -26 kcal/mol
barrier: 68 kcal/mol

reactant: O=C(O)C(CB(O)O)OC(F)(F)F
product: OB(O)[C@@H]1[C@@H](OC(F)(F)F)C1(O)O
reaction energy: 33 kcal/mol
barrier: 75 kcal/mol

reactant: O=C(O)C(CB(O)O)OC(F)(F)F
product: O.O=C=C(CB(O)O)OC(F)(F)F
reaction energy: 48 kcal/mol
barrier: 83 kcal/mol